[3,3] sigmatropic shift: 22 computed examples (gas phase, electronic energies; closed-shell steps only; ±3 kJ/mol)

(barrier, reaction energy; kJ/mol)
C=C1CC=CN(C)O1>>C/N=C/C1CC(=O)C1  69  -149
C=CC(N=C=O)S(C)=O>>CS(=O)/C=C/COC#N  187  +105
C=CC(N=C=O)C(F)F>>N#COC/C=C/C(F)F  190  +112
C=CC(CN)N=C=O>>N#COC/C=C\CN  206  +117
C=CC(N=C=O)P(C)C>>CP(C)/C=C/COC#N  175  +100
C=CC(N=C=O)C1CC1>>N#COC/C=C/C1CC1  167  +99
C=NCC(=C=N)C#N>>C=NCN=C=C=C=N  210  +123
C=CC(N=C=O)c1cccs1>>N#COC/C=C/c1cccs1  156  +85
C=CC(N=C=O)C(N)=O>>N#COC/C=C/C(N)=O  176  +105
C=CC(F)N=C=O>>N#COC/C=C\F  199  +119
C=CCC(CC)N=N>>C=CCN/N=C/CC  144  +9
NN=C=N[C@@]1(O)C(=S)[C@H]1[SiH3]>>N/N=C1N=C(O)/C(=C/[SiH3])S/1  37  -270
C=CC(N=C=O)B(O)O>>N#COC/C=C/B(O)O  176  +100
C=CC(N=C=O)OC(C)=O>>C=C/C=N/C(=O)OC(C)=O  117  +23
C=CC(N=C=O)C1CCC1>>N#COC/C=C/C1CCC1  173  +104
C=CC(O)(ON=C)C1CCC1>>O=NCC/C=C(\O)C1CCC1  187  +32
C=C[C@@]1(N)C[C@H]1C#COC>>COC1=C=CCC(N)=CC1  72  -107
C=CSCC#CNO>>C=C=C(CC=S)NO  94  -43
C=CC(CC(=O)O)N=C=O>>N#COC/C=C/CC(=O)O  182  +112
C=CC(N=C=O)[Si](C)(C)C>>C[Si](C)(C)/C=C\COC#N  179  +104
C=CCSC(=C=O)CO>>C=CCC(=O)C(=S)CO  138  -22
C=CC(N=C=O)c1ccccc1>>C=C/C=C1\C=CC=CC1OC#N  239  +204